Isomers by computed energy, kcal/mol (gas phase, no zero-point energy; best shapes found)

C#C/C(Cl)=C(/S)C=O  0
SC1=COC=C=C1Cl  19 ± 1
O=C1C=C=C(Cl)C1S  28 ± 1
S[C@]12O[C@H]1C=C=C2Cl  62 ± 2

CC1=NC(C)COC1=S  0
CC1=NC(C)=C(S)OC1  7 ± 1
C=C(C)/N=C(/C)C(O)=S  9 ± 1
C=C1NC(C)COC1=S  9 ± 1
C/C(C=S)=N/C(C)C=O  19 ± 1
CC(=C=S)/N=C(/C)CO  29 ± 1
C=C1[N-]C(C)COC1=[SH+]  55 ± 2

C=C/C=C(/C)C=C  0
C/C=C1/CC=C1C  9 ± 1
CC#C/C(C)=C\C  10 ± 1
C=CC(C)=C=CC  13 ± 1
C#C/C(C)=C\CC  15 ± 1
C/C=C1/C/C1=C\C  29 ± 1
C=CC1=C(C)C1C  30 ± 1

C[C@@H](C[C@H](C)N)O[SiH2]O  0
C[C@@H](C[C@H](C)O)[Si@@H](N)O  1 ± 1
C[C@H](O)C[C@](C)(N)[SiH2]O  32 ± 1
C[C@@H](C[C@H](C)N)[OH+][SiH2][O-]  52 ± 1

O=C=CC(F)/C=C/Cl  0
F/C=C\C1=CC(Cl)O1  20 ± 1
F[C@H]1C=C2O[C@H](Cl)[C@H]21  59 ± 1

C=C1[C@H](C)C[Si@H]1C  0
CC#CC[SiH](C)C  1 ± 1
C/C=C1/C[Si]1(C)C  8 ± 1